Addition, calculated barrier and reaction energy (gas phase, electronic energies; relative to separate molecules; closed-shell steps only; from a machine-learned potential, ±0.8 kcal/mol)

barrier, reaction energy in kcal/mol
C=C([SiH3])C#N.OCCCC=S>>N=C=C([SiH3])CC(CO)CC=S  82.7  -5.1
CCSC(F)=S.CS/C(S)=C/Cl>>CCS[C@@H](F)S[C@H](Cl)C(=S)SC  30.6  -15.4
CC/C=C(\S)Br.CCC1CN1O>>CC[C@@H]1CN1O[C@H](CC)[C@@H](S)Br  51.7  -18.5
CC(=O)[SiH2]N.O=C1NON1Br>>CC(=O)[SiH2]NC1(O)NON1Br  30.6  -9.4
CN/C=C(/C)S.Cc1nc(F)c(O)o1>>C/N=C/[C@@](C)(S)[C@@]1(F)N=C(C)O[C@@H]1O  32.1  -30.8
NC(N)=CCF.O=C(F)SCP>>NC(N)(/C=C\F)C(O)(F)SCP  53.6  +9.9
CS/C(C)=C\S.OCC(F)(Cl)Cl>>CS[C@@H](C)[C@@H](S)OCC(F)(Cl)Cl  48.4  -10.9
CCNC(=N)F.NNC/C=C\F>>CC/N=C(/F)NC(F)CCNN  46.8  -18.8
C=C(O)OO.C=NC1(C)CS1>>C=C(O)OOCNC1(C)CS1  33.6  -17.3
CC1(C#N)CP1.NCC(=S)CO>>CC1(/C=N/S/C(=C/O)CN)CP1  32.5  -6.4
C/C=C1/CN1N.C=CBC(C)=O>>C=CC1(CCBC(C)=O)CN1N  19.7  -29.5
CC(N)O[SiH3].OC/N=C\S>>C[C@@H](N[C@@H](S)NCO)O[SiH3]  52.4  -12.6
C=C1CC(F)C1.FC1=CCC=C1>>FC1=C=CC[C@@H]1C[C@H]1C[C@@H](F)C1  88.8  +35.2
CC1=C(Br)CO1.N=C(CO)CO>>C[C@@]1(N/C(=C\O)CO)OC[C@H]1Br  33.5  -31.5
O=C=CC(O)Cl.O=CC(=O)CF>>O=C=C(CF)OC(=O)CC(O)Cl  46.1  -26.0
BrN=C1CC1.C1=NOCON1>>BrNC1(N2C=NOCO2)CC1  26.1  -27.1
C/C(C=N)=C/N.NC1C[SiH2]C1>>C/C(=C/N)CN[Si@H]1C[C@H](N)C1  41.8  -31.5
CB/C(C)=C/C.O=C1NC2=C1C2>>C=C(BC)[C@@H](C)[C@]12C[C@H]1C(=O)N2  -2.5  -96.0
N/C=C1/CC1Br.S=C1CN1>>N=C[C@@]1(S[C@@H]2CN2)C[C@@H]1Br  21.5  -34.9
C/C(=C\O)CS.C=C(C)C(=O)Cl>>C/C(=C\OCC(C)C(=O)Cl)CS  49.1  -11.4
COC(=S)ON.OC1SCN1O>>CO[C@@](S)(ON)O[C@H]1SCN1O  38.9  +3.4
N/C=C1/CC1Br.S=C1CN1>>N[C@@H](SC1=CN1)[C@@H]1C[C@H]1Br  38.8  +5.6
C=NCF.CC1=CC1(C)N>>C[C@@]1(C/N=C\F)C[C@@]1(C)N  26.2  -50.7
CC(C=N)C=N.O=C(F)C(=O)C1=NOS1>>C[C@@H](C=N)/C=N/[C@](O)(C(=O)F)C1=NOS1  24.5  -15.4
CCF.Cc1ncc[nH]1>>C[C@@H]1N=C[C@@H](CCF)N1  72.0  +7.4